Easiest reactions found, calculated (gas phase, no zero-point energy; products apart)

reaction, barrier, reaction energy (kJ/mol)
O=C(/C=C/CO)C1CC1>>O/C(=C\C1CO1)C1CC1  224 ± 2  87 ± 2
O=C(/C=C/CO)C1CC1>>C/C=C/C(=O)/C=C/CO  264 ± 9  -26 ± 2
O=C(/C=C/CO)C1CC1>>C=C=CC(=O)C1CC1.O  340 ± 2  88 ± 2
O=C(/C=C/CO)C1CC1>>C1=CC1.O=C=CCCO  359 ± 2  251 ± 2
O=C(/C=C/CO)C1CC1>>C=CC(=O)C1CC1.C=O  396 ± 2  86 ± 2
O=C(/C=C/CO)C1CC1>>OC/C=C/[C@@]1(O)[C@H]2C[C@H]21  463 ± 2  147 ± 2